Easiest reactions found, calculated (gas phase, electronic energies; reactants and products apart; closed-shell steps only)

reaction, reaction energy, barrier (kcal/mol)
O=CC1=CNC1.OCN(F)Cl>>OC(OCN(F)Cl)C1=CNC1  -7 ± 1  33 ± 1
O=CC1=CNC1.OCN(F)Cl>>O=C[C@@]1(N(F)CO)CN[C@@H]1Cl  -46 ± 1  34 ± 2
COC(C)(C)CC(=O)C(C)Cl>>C=C(C)OC.C=C(O)C(C)Cl  30 ± 1  59 ± 1
COC(C)(C)CC(=O)C(C)Cl>>CC(C)=CC(=O)C(C)Cl.CO  16 ± 1  64 ± 1
COC(C)(C)CC(=O)C(C)Cl>>C=C(C)CC(=O)C(C)Cl.CO  19 ± 1  65 ± 1
COC(C)(C)CC(=O)C(C)Cl>>COC(C)(C)/C=C(\O)C(C)Cl  6 ± 1  75 ± 1
COC(C)(C)CC(=O)C(C)Cl>>C[C@@H](Cl)[C@]1(O)COC(C)(C)C1  -10 ± 1  77 ± 1
COC(C)(C)CC(=O)C(C)Cl>>CCCl.COC(C)(C)C=C=O  28 ± 1  99 ± 1